Hydrogen transfer between molecules, calculated barrier and reaction energy (gas phase, electronic energies; relative to the pair in contact; products in contact; ±0.5 kcal/mol)

(barrier, reaction energy; kcal/mol)
C=CC1CO1.[OH-] → C=C[C-]1CO1.O: 9, 7
C=CCc1ccccc1.[OH-] → C=CCc1c[c-]ccc1.O: 11, 9
C=C[SiH3].[OH-] → O.[CH-]=C[SiH3]: 5, 3
C=Cc1ccc(Cl)cc1.C[O-] → C=Cc1[c-]cc(Cl)cc1.CO: 7, 7
C=Cc1ccc(C#N)cc1.[BH4-] → B.C[CH-]c1ccc(C#N)cc1: 15, 12
C=CCl.[OH-] → C=[C-]Cl.O: 1, -6
C=Cc1cccs1.[OH-] → C=Cc1[c-]ccs1.O: 4, 0
C=CCc1ccccc1.[OH-] → O.[CH-]=CCc1ccccc1: 17, 16
C=CN.[NH4+] → CC=[NH2+].N: 8, -1
C=Cc1ccc(Cl)cc1.[OH-] → C=Cc1[c-]cc(Cl)cc1.O: 6, 5
C=Cc1ccc(F)cc1.[OH-] → O.[CH-]=Cc1ccc(F)cc1: 9, 8
C=Cc1cccs1.C=[NH2+] → C=CC1=[S+]CC=C1.C=N: 18, 14
C=CN.[CH2-]C#N → CC#N.[CH-]=CN: 32, 31
C=COC(F)(F)F.[O-]O → C=[C-]OC(F)(F)F.OO: 2, -2
C#CC=C.[OH-] → C#CC=[CH-].O: 7, 4
C=CN.[CH2-]C#N → C=C[NH-].CC#N: 8, 0
C=CCC#N.[OH-] → O.[CH-]=CCC#N: 11, 10